Addition, calculated reaction energy (electronic energies, gas phase; relative to separate molecules; closed-shell steps only; machine-learned potential)

(reaction energy; kcal/mol)
- C#[N+][O-].C=CC(=C)C → C=CC(=C)C/C=N\O: -32.8 ± 0.6
- BO.C/C=C/c1ccc(C#N)cc1 → CCC(BO)c1ccc(C#N)cc1: -29.4 ± 0.9
- Br.C=C/C=C/C=C → C=C/C=C/C(C)Br: -18.7 ± 0.5
- C/C=C/CF.C=C/C=C/OC → C=C[C@@H](CF)[C@H](C=C)COC: -12.7 ± 0.8
- Br.C#C/C=C\C=C → C#CCC(Br)C=C: -13.8 ± 0.5
- C=C(C)F.c1c[nH]cn1 → C[C@H](F)C[C@@H]1C=NC=N1: -8.3 ± 0.6
- C=C/C=C/C#N.S → C=CC(S)CC#N: -14.8 ± 0.5
- BO.C=C/C=C/CC#N → N#CCC/C=C/CBO: -31.5 ± 0.6
- C=C/C=C/CCO.P → OCC/C=C/CCP: -18.8 ± 0.6
- Br.C=CC=C → C=CCCBr: -17.2 ± 0.4